Calculated start, saddle point and product (gas phase, electronic energies; ±3 kJ/mol)

C/C(OC(C)N)=C1\CP1 → CC(=O)C1CP1.CC=N

21
reactant, positions in Å
C -1.71 1.61 0.67
C -0.76 0.50 0.38
O 0.49 0.99 0.17
C 1.54 0.05 -0.19
C 2.83 0.81 0.01
N 1.44 -0.43 -1.53
C -1.13 -0.78 0.32
C -2.34 -1.58 0.57
P -0.75 -2.54 0.28
H -1.37 2.17 1.53
H -1.76 2.29 -0.18
H -2.71 1.21 0.86
H 1.47 -0.79 0.49
H 3.67 0.16 -0.20
H 2.87 1.66 -0.66
H 2.90 1.17 1.03
H 0.55 -0.89 -1.69
H 1.52 0.34 -2.19
H -3.09 -1.64 -0.21
H -2.73 -1.64 1.58
H -0.96 -2.74 -1.11

21
transition state, 131 kJ/mol above the reactant
C -1.58 1.50 1.17
C -0.59 0.39 0.89
O 0.63 0.63 1.11
C 1.81 -0.14 -0.65
C 2.86 0.89 -0.66
N 0.86 -0.23 -1.53
C -1.03 -0.77 0.22
C -2.31 -1.49 0.29
P -0.78 -2.51 0.66
H -1.31 1.99 2.10
H -1.54 2.24 0.37
H -2.60 1.12 1.23
H 1.91 -0.98 0.03
H 3.79 0.46 -1.02
H 2.59 1.74 -1.29
H 3.03 1.24 0.36
H -0.11 -0.63 -1.04
H 0.75 0.58 -2.12
H -2.84 -1.72 -0.63
H -2.96 -1.35 1.15
H -0.60 -3.02 -0.66

21
product, -23 kJ/mol relative to the reactant
C -1.54 0.62 2.32
C -0.64 0.37 1.13
O 0.40 0.98 1.00
C 2.12 0.03 -1.34
C 2.97 1.24 -1.15
N 1.40 -0.26 -2.35
C -1.06 -0.64 0.13
C -2.49 -1.06 -0.02
P -1.46 -2.34 0.81
H -0.97 1.13 3.09
H -2.37 1.26 2.01
H -1.96 -0.30 2.72
H 2.12 -0.68 -0.52
H 4.01 0.95 -0.99
H 2.92 1.90 -2.02
H 2.64 1.78 -0.27
H -0.45 -0.64 -0.77
H 1.47 0.47 -3.05
H -2.83 -1.26 -1.03
H -3.22 -0.59 0.62
H -1.07 -3.01 -0.37

Bond lengths, start to saddle to product (Å; atoms in order): O3–C4 1.45, 2.25, 3.06; N6–H17 1.01, 1.15, 2.46; C7–H17 2.62, 1.57, 1.08